Calculated reaction path (gas phase, electronic energies; machine-learned potential, ±3 kJ/mol)

N/N=C(/C=O)C(=O)C(F)P → N=N/C(C=O)=C(\O)C(F)P ([1,5] hydrogen shift)

Start (Å)
N -0.68 -2.25 1.74
N -1.32 -1.18 1.37
C -0.77 -0.29 0.58
C -1.60 0.91 0.44
O -1.22 1.98 0.02
C 0.56 -0.47 -0.04
O 1.33 -1.33 0.38
C 0.99 0.31 -1.27
F -0.10 0.58 -2.09
P 2.02 1.80 -0.84
H 0.29 -2.39 1.47
H -1.20 -2.88 2.31
H -2.63 0.77 0.81
H 1.65 -0.37 -1.81
H 0.95 2.70 -0.76
H 2.33 2.09 -2.19

Saddle point (Å), 46 kJ/mol above the start
N -0.57 -2.13 1.80
N -1.32 -1.15 1.46
C -0.81 -0.28 0.54
C -1.68 0.89 0.33
O -1.37 1.92 -0.22
C 0.41 -0.53 -0.10
O 1.13 -1.53 0.27
C 1.00 0.25 -1.25
F 0.02 0.57 -2.17
P 1.99 1.71 -0.65
H 0.54 -2.04 1.09
H -1.05 -2.73 2.46
H -2.68 0.75 0.79
H 1.70 -0.43 -1.73
H 0.90 2.60 -0.57
H 2.38 2.10 -1.95

Product (Å), 42 kJ/mol from the start
N -0.62 -2.12 1.86
N -1.35 -1.17 1.48
C -0.80 -0.29 0.54
C -1.68 0.87 0.32
O -1.36 1.91 -0.21
C 0.40 -0.53 -0.10
O 1.16 -1.54 0.23
C 0.98 0.26 -1.25
F 0.01 0.58 -2.17
P 2.00 1.70 -0.65
H 0.71 -2.01 1.00
H -1.15 -2.69 2.52
H -2.68 0.73 0.75
H 1.68 -0.43 -1.73
H 0.91 2.60 -0.54
H 2.36 2.10 -1.95

Bond lengths, start to saddle to product (Å; atoms in order): N1–H11 1.01, 1.32, 1.58; O7–H11 1.84, 1.14, 1.01


CC(=O)Nc1cc(Br)[nH]n1 → CC(=O)NC1=CC(Br)N=N1 ([1,5] hydrogen shift)

Start (Å)
C 0.10 1.59 0.51
C -0.80 2.32 1.25
N -1.84 1.52 1.55
N -1.69 0.28 1.05
C -0.52 0.33 0.42
Br -0.75 4.08 1.83
N -0.08 -0.83 -0.21
C 1.08 -0.95 -0.92
C 1.28 -2.30 -1.56
O 1.88 -0.04 -1.05
H 1.04 1.90 0.11
H -2.67 1.75 2.08
H -0.69 -1.62 -0.14
H 2.34 -2.47 -1.71
H 0.78 -2.31 -2.53
H 0.86 -3.11 -0.96

Saddle point (Å), 227 kJ/mol above the start
C -0.02 1.58 0.46
C -0.88 2.28 1.33
N -1.82 1.36 1.92
N -1.58 0.18 1.35
C -0.50 0.29 0.54
Br -0.61 3.96 2.09
N -0.08 -0.86 -0.09
C 0.99 -0.94 -0.95
C 1.22 -2.31 -1.55
O 1.67 0.02 -1.23
H 0.80 1.96 -0.11
H -2.11 2.22 0.98
H -0.61 -1.69 0.11
H 2.28 -2.44 -1.71
H 0.72 -2.36 -2.51
H 0.84 -3.11 -0.92

Product (Å), 103 kJ/mol from the start
C -0.29 1.60 0.19
C -1.27 2.34 1.02
N -2.03 1.30 1.75
N -1.61 0.17 1.40
C -0.54 0.31 0.45
Br -0.45 3.50 2.34
N -0.00 -0.88 0.01
C 1.00 -0.97 -0.92
C 1.40 -2.37 -1.30
O 1.50 0.02 -1.42
H 0.45 2.02 -0.46
H -1.97 2.96 0.48
H -0.40 -1.71 0.41
H 2.48 -2.41 -1.40
H 0.96 -2.61 -2.26
H 1.07 -3.11 -0.57

Changing bonds at start, saddle and product (Å; atoms numbered as listed): N3–H12 1.00, 1.31, 2.09; C2–H12 2.11, 1.28, 1.09


C=C(O)C(=S)CC → CCC1(S)CC1=O

Start (Å)
C -0.98 -1.70 -0.11
C -1.08 -0.66 0.73
O -2.19 -0.52 1.49
C -0.03 0.36 0.88
S -0.23 1.56 1.97
C 1.18 0.32 -0.01
C 0.88 0.96 -1.37
H -1.78 -2.42 -0.18
H -0.10 -1.84 -0.73
H -2.06 0.28 2.03
H 1.51 -0.71 -0.15
H 1.98 0.87 0.48
H 1.77 0.94 -2.00
H 0.58 1.99 -1.24
H 0.09 0.43 -1.89

Saddle point (Å), 169 kJ/mol above the start
C -0.89 -1.62 0.04
C -1.42 -0.35 0.41
O -2.52 -0.03 0.85
C -0.11 0.16 0.79
S -0.01 0.81 2.39
C 1.10 0.36 -0.09
C 0.75 0.76 -1.52
H -1.34 -2.51 0.46
H -0.09 -1.72 -0.67
H -1.34 0.73 2.61
H 1.74 -0.52 -0.08
H 1.69 1.16 0.37
H 1.66 0.97 -2.08
H 0.13 1.66 -1.52
H 0.19 -0.02 -2.04

Product (Å), 100 kJ/mol from the start
C -0.79 -1.48 0.25
C -1.54 -0.22 0.36
O -2.56 0.36 0.20
C -0.12 -0.15 0.75
S 0.15 -0.16 2.52
C 0.93 0.55 -0.09
C 0.63 0.57 -1.58
H -0.96 -2.26 0.99
H -0.52 -1.82 -0.74
H -0.25 1.09 2.75
H 1.89 0.08 0.11
H 1.00 1.58 0.28
H 1.39 1.13 -2.11
H -0.34 1.03 -1.79
H 0.62 -0.44 -2.00

Changing bonds at start, saddle and product (Å; atoms numbered as listed): O3–H10 0.97, 2.25, 3.52; C1–C4 2.48, 2.08, 1.58; S5–H10 2.23, 1.35, 1.34